Calculated reactions (gas phase, electronic energies; products apart; closed-shell steps only; machine-learned potential)

CO[C:1]1(N[SH:2])CC[CH2:3]1 → CO/[C:1](CC[CH3:3])=[NH+]/[S-:2] (rearrangement): broken C1–C3, S2–H4; formed C3–H4; Ea = 1.95 ± 0.02 eV, reaction energy -0.41 ± 0.02 eV

C[O:1][C:2]1([NH:3]S)CCC1 → C[OH:1].S[N:3]=[C:2]1CCC1 (loss of methanol): broken O1–C2, N3–H4; formed O1–H4; Ea = 2.43 ± 0.02 eV, reaction energy 0.57 ± 0.02 eV

CC=[C:4]=C=[C:3](Cl)[O:2]C#[CH:1] → C/C=[C:4](/C#[C:3]Cl)[CH:1]=C=[O:2] ([3,3] sigmatropic shift): broken O2–C3; formed C1–C4; Ea = 0.97 ± 0.03 eV, reaction energy -2.17 ± 0.03 eV

CC/[C:1](C)=C(/COC)[OH:2] → CC[CH:1](C)C(COC)=[O:2] ([1,3] hydrogen shift): broken O2–H3; formed C1–H3; Ea = 2.88 ± 0.02 eV, reaction energy -0.39 ± 0.02 eV

COC/C(=C(\C)[CH2:2][CH3:1])[OH:3] → COCC(C(C)=[CH2:2])=[O:3].[CH4:1] (loss of methane): broken C1–C2, O3–H4; formed C1–H4; Ea = 2.94 ± 0.02 eV, reaction energy 0.42 ± 0.02 eV

CC/[C:1](C)=[C:2](\O)[CH2:3]OC → CC[C@@:1]1(C)[C@@H:2](O)[C@@H:3]1OC (rearrangement): broken C3–H4; formed C1–C3, C2–H4; Ea = 3.45 ± 0.02 eV, reaction energy 0.53 ± 0.02 eV

CC/C(C)=[C:1](\[OH:2])[CH2:3]OC → CCC(C)=[C:1]=[O:2].CO[CH3:3] (fragmentation): broken C1–C3, O2–H4; formed C3–H4; Ea = 4.07 ± 0.02 eV, reaction energy 0.88 ± 0.02 eV

CC/C(=C(\O)C[O:2][CH3:3])[CH3:1] → CCC(=C(O)C[OH:2])[CH2:1][CH3:3] (rearrangement): broken C1–H4, O2–C3; formed C1–C3, O2–H4; Ea = 4.60 ± 0.09 eV, reaction energy -0.42 ± 0.02 eV